Calculated relative energies of isomers, kJ/mol (gas phase, electronic energies; best shapes found; ±1.7 kJ/mol)

C/C=C\C(C)COC(C)=O < C/C=C1\[C@@H](C)CO[C@]1(C)O < C/C=C(/C(C)=O)C(C)CO < CC/C(=C(/C)O)C(C)C=O < CC[C@]12O[C@@]1(C)OC[C@@H]2C
0, 22, 37, 51, 57